Partners for C1=C(c2cccs2)CC1: lowest computed barriers found (gas phase, no zero-point energy; relative to separate molecules; closed-shell steps only; from a machine-learned potential, ±0.04 eV)

- 1,3-butadiene → C1=CC[C@@]2(c3cccs3)CC[C@H]2C1 (barrier 0.95 eV, reaction energy -1.82 eV)
- phenol → O=C1C=CC=CC1C1(c2cccs2)CCC1 (barrier 1.36 eV, reaction energy -0.17 eV)
- phosphaethene → C1=C[C@@H]2PC[C@@H]3CCC3=C2S1 (barrier 0.54 eV, reaction energy -1.27 eV)
- formic acid → O=COC1(c2cccs2)CCC1 (barrier 1.34 eV, reaction energy -0.67 eV)
- hydroxylamine → ON[C@@H]1CC[C@H]1c1cccs1 (barrier 2.03 eV, reaction energy -0.96 eV)
- N,N-dimethylvinylamine → C[C@@H](N(C)C)[C@]1(c2cccs2)C=CC1 (barrier 1.77 eV, reaction energy -0.57 eV)